Partners for CC(=O)O/C=C/C#N: lowest computed barriers found (electronic energies, gas phase; reactants and products apart; closed-shell steps only; from a machine-learned potential, ±3 kJ/mol)

phenol: CC(=O)OC[C@H](C#N)[C@@H]1C=CC=CC1=O, barrier 174 kJ/mol, ΔE -17 kJ/mol
hydrogen chloride: CC(=O)O/C=C/C(=N)Cl, barrier 146 kJ/mol, ΔE -10 kJ/mol
hydrogen bromide: CC(=O)Br.N#C/C=C/O, barrier 118 kJ/mol, ΔE 24 kJ/mol
1-methoxybutadiene: CO[C@H]1C=CC[C@@](C)(O/C=C/C#N)O1, barrier 104 kJ/mol, ΔE -64 kJ/mol
hydrogen peroxide: CC(=O)OCC(C#N)OO, barrier 236 kJ/mol, ΔE -53 kJ/mol
methyl vinyl ether: C=C(O/C=C/C#N)OC(C)OC, barrier 159 kJ/mol, ΔE 31 kJ/mol